Lowest calculated barriers found (electronic energies, gas phase; products apart; closed-shell steps only)

Reactant: N[SiH2]CC1CCOC1
Product: C[C@@H]1CCO[Si@H](N)C1
Barrier: 68.9 ± 0.6 kcal/mol
Reaction energy: -45.7 ± 0.6 kcal/mol

Reactant: N[SiH2]CC1CCOC1
Product: NCC1CCO[SiH2]C1
Barrier: 69.3 ± 0.6 kcal/mol
Reaction energy: -11.1 ± 0.6 kcal/mol

Reactant: N[SiH2]CC1CCOC1
Product: CC1CCOC1.N=[SiH2]
Barrier: 85.7 ± 0.6 kcal/mol
Reaction energy: 53.5 ± 0.6 kcal/mol

Reactant: N[SiH2]CC1CCOC1
Product: C=CC(CO)C[SiH2]N
Barrier: 87.5 ± 0.6 kcal/mol
Reaction energy: 10.5 ± 0.6 kcal/mol

Reactant: N[SiH2]CC1CCOC1
Product: C=C(CCO)C[SiH2]N
Barrier: 88.1 ± 0.6 kcal/mol
Reaction energy: 8.8 ± 0.6 kcal/mol

Reactant: N[SiH2]CC1CCOC1
Product: N[Si@H]1C[C@@H](CCO)C1
Barrier: 88.7 ± 0.6 kcal/mol
Reaction energy: 2.0 ± 0.6 kcal/mol

Reactant: N[SiH2]CC1CCOC1
Product: CCC(C=O)C[SiH2]N
Barrier: 91.1 ± 2.1 kcal/mol
Reaction energy: -1.5 ± 0.6 kcal/mol

---

Reactant: CC(=C=O)P1CC1C
Product: CC1=PC(C)CC1=O
Barrier: 40.4 ± 0.7 kcal/mol
Reaction energy: -24.8 ± 0.6 kcal/mol

Reactant: CC(=C=O)P1CC1C
Product: C=C(C)/P=C(/C)C=O
Barrier: 52.0 ± 0.6 kcal/mol
Reaction energy: 4.1 ± 0.6 kcal/mol

Reactant: CC(=C=O)P1CC1C
Product: C/C=C/P=C(/C)C=O
Barrier: 52.5 ± 0.6 kcal/mol
Reaction energy: 1.1 ± 0.6 kcal/mol

Reactant: CC(=C=O)P1CC1C
Product: C=CC/P=C(\C)C=O
Barrier: 53.1 ± 0.6 kcal/mol
Reaction energy: 4.9 ± 0.6 kcal/mol

Reactant: CC(=C=O)P1CC1C
Product: C=CCPC(C)=C=O
Barrier: 58.1 ± 2.1 kcal/mol
Reaction energy: 4.8 ± 0.6 kcal/mol

Reactant: CC(=C=O)P1CC1C
Product: CC1=C(O)CC2CP12
Barrier: 75.2 ± 0.6 kcal/mol
Reaction energy: -11.8 ± 0.6 kcal/mol

---

Reactant: CON(C)C(C)NC=O
Product: CON(C)C(C)/N=C/O
Barrier: 51.7 ± 0.6 kcal/mol
Reaction energy: 13.8 ± 0.6 kcal/mol

Reactant: CON(C)C(C)NC=O
Product: C/N=C(\C)NC=O.CO
Barrier: 61.6 ± 0.7 kcal/mol
Reaction energy: -20.5 ± 0.7 kcal/mol